Computed reactions and their energies (gas phase, electronic energies; products apart; ±0.03 eV)

reaction, reaction energy (eV)
C/N=C(\C)OC(N)OC>>C/N=C(\C)O.COC=N  +0.29
C/N=C(\C)OC(N)OC>>C/N=C(\C)OC=N.CO  +0.78
C/N=C(\C)OC(N)OC>>C/N=C(\C)OC.NC=O  -0.16
C/N=C(\C)OC(N)OC>>COC(N)=O.C[C]NC  +1.02
C/N=C(\C)OC(N)OC>>C.C/N=C(\C)OC(N)=O  -0.83
CP1[C@@H]2CC(=S)C(=O)[C@@]21C>>C=PC1CC(=S)C(O)=C1C  +0.02
CP1[C@@H]2CC(=S)C(=O)[C@@]21C>>CPC1(C)C=CC(=S)C1=O  -0.07
CP1[C@@H]2CC(=S)C(=O)[C@@]21C>>C/P=C1/CC(=S)C(=O)C1C  +0.30
CP1[C@@H]2CC(=S)C(=O)[C@@]21C>>CP1[C@@H]2C=C(S)C(=O)[C@@]21C  -0.35
CP1[C@@H]2CC(=S)C(=O)[C@@]21C>>C=P[C@@H]1CC(=S)C(=O)[C@H]1C  +0.39
CP1[C@@H]2CC(=S)C(=O)[C@@]21C>>CC1=P(C)=CC=C([S-])C1=[OH+]  -0.61